Calculated start, saddle point and product (gas phase, electronic energies; from a machine-learned potential, ±0.7 kcal/mol)

O=C1[C@H](C(F)F)CC[C@H]1C(F)(F)F → F.O=C1/C(=C/F)CCC1C(F)(F)F (loss of hydrogen fluoride)

20
reactant, positions in Å
O 2.033 0.917 0.117
C 0.936 0.431 0.060
C 0.597 -1.011 -0.332
C -0.914 -0.990 -0.565
C -1.424 0.054 0.437
C -0.370 1.156 0.379
C 1.401 -1.512 -1.502
F 0.963 -2.715 -1.897
F 2.693 -1.633 -1.211
F 1.295 -0.690 -2.554
C -0.225 2.001 1.616
F -1.374 2.686 1.846
F -0.017 1.201 2.698
H 0.845 -1.641 0.525
H -1.369 -1.965 -0.428
H -1.119 -0.662 -1.586
H -2.420 0.413 0.199
H -1.447 -0.374 1.439
H -0.562 1.832 -0.461
H 0.599 2.708 1.558

20
transition state, 65 kcal/mol above the reactant
O 2.051 0.904 0.215
C 0.983 0.343 0.198
C 0.694 -1.052 -0.376
C -0.833 -1.147 -0.422
C -1.318 -0.276 0.749
C -0.300 0.843 0.746
C 1.358 -1.290 -1.708
F 0.960 -2.461 -2.230
F 2.683 -1.328 -1.612
F 1.037 -0.338 -2.592
C -0.256 1.911 1.662
F -0.845 3.102 0.372
F -1.187 2.034 2.561
H 1.112 -1.779 0.325
H -1.187 -2.172 -0.359
H -1.189 -0.721 -1.360
H -2.338 0.069 0.605
H -1.283 -0.838 1.684
H -0.670 1.931 0.025
H 0.647 2.471 1.859

20
product, 8 kcal/mol relative to the reactant
O 1.575 1.058 -0.398
C 0.665 0.354 -0.009
C 0.385 -1.061 -0.519
C -1.083 -1.299 -0.164
C -1.282 -0.531 1.151
C -0.362 0.647 1.007
C 0.707 -1.253 -1.980
F 0.295 -2.461 -2.392
F 2.012 -1.173 -2.224
F 0.089 -0.345 -2.741
C -0.426 1.822 1.634
F 2.033 3.461 0.505
F -1.382 2.050 2.529
H 1.032 -1.739 0.045
H -1.325 -2.355 -0.082
H -1.713 -0.864 -0.942
H -2.316 -0.232 1.312
H -0.980 -1.145 2.002
H 1.953 2.610 0.118
H 0.242 2.658 1.488

Changing bonds at start, saddle and product (Å; atoms numbered as listed): C6–H19 1.09, 1.36, 3.16; C11–F12 1.36, 1.85, 3.16; F12–H19 2.59, 1.23, 0.94


C[C@@H]1[C@H](C)N[C@H]1SC#N → C[C@@H]1[C@H](C)N2C(=N)S[C@@H]12

19
reactant, positions in Å
C -1.039 1.795 0.357
C -1.047 0.317 0.029
N -0.807 -0.573 1.196
C 0.593 -0.707 0.828
S 1.364 -2.339 1.094
C 0.318 -3.278 0.160
N -0.374 -3.946 -0.492
C 0.260 -0.242 -0.597
C 1.237 0.664 -1.305
H -1.073 2.398 -0.550
H -1.910 2.049 0.961
H -0.146 2.073 0.918
H -1.957 0.051 -0.509
H -0.992 -0.186 2.112
H 1.293 -0.041 1.344
H 0.019 -1.109 -1.209
H 1.493 1.535 -0.703
H 0.824 1.018 -2.250
H 2.157 0.124 -1.528

19
transition state, 75 kcal/mol above the reactant
C -1.609 0.938 -0.260
C -0.624 -0.183 -0.469
N -0.266 -0.903 0.820
C 1.241 -0.815 0.419
S 1.316 -2.580 0.023
C -0.372 -2.365 0.796
N -1.285 -2.825 1.477
C 0.869 0.145 -0.720
C 1.293 1.575 -0.445
H -1.752 1.488 -1.189
H -2.572 0.533 0.048
H -1.270 1.633 0.505
H -1.012 -0.912 -1.177
H -1.134 -1.278 1.670
H 1.938 -0.483 1.184
H 1.228 -0.184 -1.693
H 1.013 1.890 0.560
H 0.834 2.264 -1.154
H 2.373 1.666 -0.537

19
product, 7 kcal/mol relative to the reactant
C -1.417 1.218 0.198
C -0.688 -0.034 -0.219
N -0.216 -0.847 0.962
C 1.206 -0.687 0.536
S 1.454 -2.490 0.418
C -0.275 -2.255 0.768
N -1.217 -3.087 0.777
C 0.783 0.103 -0.720
C 1.376 1.490 -0.856
H -1.614 1.854 -0.666
H -2.369 0.956 0.657
H -0.839 1.787 0.924
H -1.313 -0.638 -0.879
H -2.093 -2.636 1.034
H 1.877 -0.194 1.234
H 0.950 -0.470 -1.630
H 1.297 2.054 0.073
H 0.874 2.057 -1.639
H 2.432 1.421 -1.117

Changing bonds at start, saddle and product (Å; atoms numbered as listed): N3–H14 1.01, 1.27, 2.59; N3–C6 3.11, 1.47, 1.42; N7–H14 4.61, 1.57, 1.02


C[C@@H](C#N)C(=O)S[C@@H](N)Cl → CC(C#N)C(O)=S.N=CCl

17
reactant, positions in Å
C -0.649 2.510 -0.142
C 0.547 1.552 -0.177
C 1.435 1.776 0.965
N 2.128 1.983 1.867
C 0.037 0.113 -0.280
O -0.605 -0.223 -1.251
S 0.402 -0.949 1.071
C -0.501 -2.431 0.430
N 0.027 -3.057 -0.722
Cl -0.507 -3.561 1.801
H -1.274 2.326 -1.012
H -0.304 3.540 -0.155
H -1.234 2.350 0.761
H 1.123 1.724 -1.088
H -1.521 -2.115 0.243
H -0.091 -2.446 -1.520
H 1.003 -3.295 -0.606

17
transition state, 24 kcal/mol above the reactant
C -0.583 2.465 -0.234
C 0.671 1.582 -0.197
C 1.580 2.023 0.862
N 2.308 2.439 1.657
C 0.242 0.119 -0.070
O -0.076 -0.406 -1.172
S 0.161 -0.584 1.466
C -0.818 -2.917 0.392
N -0.187 -2.863 -0.726
Cl -0.585 -4.175 1.498
H -1.226 2.137 -1.048
H -0.308 3.505 -0.392
H -1.122 2.383 0.707
H 1.198 1.668 -1.147
H -1.649 -2.262 0.582
H -0.183 -1.830 -1.131
H 0.591 -3.491 -0.866

17
product, 9 kcal/mol relative to the reactant
C -0.622 2.462 -0.692
C 0.680 1.775 -0.251
C 1.336 2.548 0.804
N 1.855 3.217 1.591
C 0.374 0.350 0.172
O 0.291 -0.414 -0.898
S 0.114 -0.113 1.714
C -0.520 -3.494 0.740
N -0.356 -3.040 -0.423
Cl -0.848 -5.150 1.112
H -1.063 1.906 -1.516
H -0.416 3.479 -1.015
H -1.322 2.491 0.139
H 1.362 1.720 -1.100
H -0.460 -2.847 1.606
H 0.039 -1.346 -0.657
H -0.433 -3.750 -1.147

Bond lengths, start to saddle to product (Å; atoms in order): S7–C8 1.85, 2.75, 3.57; N9–H16 1.01, 1.11, 1.76; O6–H16 2.30, 1.43, 1.00